Calculated reactions, lowest barriers found (gas phase, no zero-point energy; relative to the pair in contact; products in contact)

reaction, barrier, reaction energy (eV)
C=[NH2+].O=C=NCCl -> C=[NH+]C(=O)NCCl | 1.01 ± 0.02 | -0.17 ± 0.02
C=[NH2+].O=C=NCCl -> C[NH2+]C(=O)/N=C/Cl | 1.64 ± 0.02 | +0.03 ± 0.02
C=[NH2+].O=C=NCCl -> C=[NH+]/C(O)=N\CCl | 1.76 ± 0.02 | +0.60 ± 0.02
C=[NH2+].O=C=NCCl -> [NH2+]=CC(=O)NCCl | 2.20 ± 0.02 | -0.41 ± 0.02
C=[NH2+].O=C=NCCl -> [NH3+]CC(=O)/N=C\Cl | 2.40 ± 0.02 | -0.36 ± 0.02
CN=C=O.C[O-] -> COC.N#C[O-] | 0.54 ± 0.02 | -1.32 ± 0.02
O=C=NCc1ccc(F)cc1.[C-]#N -> N#C/C([O-])=N\Cc1ccc(F)cc1 | 0.09 ± 0.04 | -0.43 ± 0.04
O=C=NCc1ccc(F)cc1.[C-]#N -> N#CC1C=C(F)[CH-]C=C1CN=C=O | 1.17 ± 0.04 | +0.87 ± 0.04
O=C=NCc1ccc(C(F)(F)F)cc1.[OH-] -> O.O=C=NCc1[c-]cc(C(F)(F)F)cc1 | 0.31 ± 0.05 | +0.21 ± 0.05
O=C=NCc1ccc(C(F)(F)F)cc1.[OH-] -> N#C[O-].OCc1ccc(C(F)(F)F)cc1 | 0.83 ± 0.05 | -1.31 ± 0.05
CN=C=O.O=P([O-])(O)O -> COP(=O)(O)O.N#C[O-] | 1.37 ± 0.03 | +0.03 ± 0.03
CN=C=O.O=P([O-])(O)O -> O=P(O)(O)O.[O-]C1=NC1 | 1.84 ± 0.03 | +1.21 ± 0.03
CN=C=O.O=P([O-])(O)O -> C=NC(=O)O.O=[PH]([O-])O | 3.19 ± 0.03 | +0.76 ± 0.03
CS(=O)CN=C=O.O=P([O-])(O)O -> CS(=O)C/N=C(/O)OP(=O)([O-])O | 2.02 ± 0.04 | +0.22 ± 0.04
CS(=O)CN=C=O.O=P([O-])(O)O -> CS(=O)COP(=O)(O)O.N#C[O-] | 2.14 ± 0.04 | -0.17 ± 0.04
CS(=O)CN=C=O.O=P([O-])(O)O -> COP(=O)([O-])O.O=C=NCSO | 3.09 ± 0.04 | +0.19 ± 0.04
CS(=O)CN=C=O.O=P([O-])(O)O -> O=C=NC[SH](O)COP(=O)([O-])O | 3.24 ± 0.04 | +2.14 ± 0.04
CS(=O)CN=C=O.O=P([O-])(O)O -> CS(=O)/C=N\C(=O)O.O=[PH]([O-])O | 3.72 ± 0.04 | +1.22 ± 0.04